Calculated reactions (gas phase, no zero-point energy; relative to separate molecules; closed-shell steps only)

Reactant: CO[C@@H](C)[C@@H](N)CN
Product: C=CC(N)CN.CO
Barrier: 3.21 ± 0.02 eV

Reactant: CO[C@@H](C)[C@@H](N)CN
Product: COC(C)/C=C/N.N
Barrier: 3.55 ± 0.03 eV

Reactant: CO[C@@H](C)[C@@H](N)CN
Product: C.C[C@@H]1O[C@]1(N)CN
Barrier: 3.69 ± 0.03 eV

Reactant: CO[C@@H](C)[C@@H](N)CN
Product: C.CC=O.N/C=C\N
Barrier: 3.97 ± 0.02 eV

Reactant: CO[C@@H](C)[C@@H](N)CN
Product: C=N.COC(C)CN
Barrier: 4.62 ± 0.03 eV

* * *

Reactant: CS(=O)(=O)CCCN
Product: C=S(=O)(O)CCCN
Barrier: 2.79 ± 0.02 eV

Reactant: CS(=O)(=O)CCCN
Product: CS(=O)(O)=CCCN
Barrier: 2.81 ± 0.02 eV

Reactant: CS(=O)(=O)CCCN
Product: CS1(=O)(O)CCCN1
Barrier: 2.98 ± 0.02 eV

Reactant: CS(=O)(=O)CCCN
Product: C1CNC1.CS(=O)O
Barrier: 3.48 ± 0.02 eV

Reactant: CS(=O)(=O)CCCN
Product: CS1(=O)(O)CCC1N
Barrier: 3.84 ± 0.03 eV

Reactant: CS(=O)(=O)CCCN
Product: C=CN.C=S(C)(=O)O
Barrier: 3.90 ± 0.03 eV

* * *

Reactant: C[C@@H]1C[C@]2(N)C[C@H]1C2=N
Product: C[C@H]1CC[C@](N)(C#N)C1
Barrier: 3.45 ± 0.03 eV

Reactant: C[C@@H]1C[C@]2(N)C[C@H]1C2=N
Product: C[C@@H]1CC(=N)C(=N)[C@@H]1C
Barrier: 3.70 ± 0.03 eV

* * *

Reactant: C=C(O)/N=C/Cl.OCOCNO
Product: C/C(O)=N\[C@@H](Cl)[C@@H](NO)OCO
Barrier: 2.14 ± 0.04 eV

Reactant: C=C(O)/N=C/Cl.OCOCNO
Product: C=C(O)NC(Cl)OCOCNO
Barrier: 2.18 ± 0.04 eV

Reactant: C=C(O)/N=C/Cl.OCOCNO
Product: C/C(O)=N\[C@@H](Cl)[C@@H](O)OCNO
Barrier: 2.21 ± 0.09 eV